Computed activation energies (gas phase, no zero-point energy; closed-shell steps only; from a machine-learned potential)

reaction, barrier (kJ/mol)
C=C(N)CC(C)(C)OCC>>CCOC(C)(C)CC(C)=N  280 ± 3
C=C(N)CC(C)(C)OCC>>C=C(N)C=C(C)C.CCO  288 ± 3
C=C(N)CC(C)(C)OCC>>C=C(N)CC(C)C.CC=O  381 ± 9